[R]COCOC with hydrogen fluoride: computed barriers for 5 substituents R (electronic energies, gas phase; reactants and products apart; closed-shell steps only; lowest routes found; machine-learned potential, ±0.03 eV)

R = tert-butyl: COCOCC(C)(C)C.F → CC(C)(C)COCO.CF

| R | barrier (eV) | reaction energy (eV) |
|---|---|---|
| H | 2.97 | +0.15 |
| carboxy | 3.02 | +0.03 |
| tert-butyl | 3.04 | +0.04 |
| methylsulfinyl | 3.05 | +0.02 |
| 2-oxopropyl | 3.10 | +0.14 |